Loss of ammonia: 12 computed examples (gas phase, no zero-point energy; closed-shell steps only)

barrier in kcal/mol
N=CC(O)(/C=C(/N)O)PNN | N.N=CC(O)(C=C=O)PNN | 43.9 ± 0.8
CCC(N)=C=NCO | CC=C=C=NCO.N | 76.6 ± 0.6
C=C1CC[C@](C)(N)[C@@]1(C)OC | C=C1CCC(=C)C1(C)OC.N | 76.3 ± 0.8
C[C@H]1SC[C@H](N)[C@]1(Cl)[SiH2]Cl | C[C@H]1SC=C[C@]1(Cl)[SiH2]Cl.N | 71.2 ± 0.7
CC1=C(C)C(C)(N)PC1 | C=C1PCC(C)=C1C.N | 73.2 ± 0.6
N[C@H]1COC[C@@H]1CS | N.SCC1=CCOC1 | 69.3 ± 0.6
C[C@]1(ON)NCC[C@@H]1N | CC(=O)NCCC=N.N | 49.0 ± 2.1
NCC1=C(F)CCS1 | C=C1SCC=C1F.N | 66.4 ± 0.6
NC1(O)NCC1=O | N.O=C1CNC1=O | 37.7 ± 0.5
CP1NCCC1(C)N | C=C1CCNP1C.N | 73.3 ± 0.6
CC1(N)CC12CC2 | C=C1CC12CC2.N | 76.0 ± 0.5
C[C@H](N)[C@@H](NC=S)ON | C=CC(NC=S)ON.N | 72.8 ± 0.6